Computed reactions and their energies (electronic energies, gas phase; products apart; from a machine-learned potential, ±0.6 kcal/mol)

{"reactant": "O=C(O)N(c1ccc(Cl)cc1)c1cccs1", "reactions_kcal_mol": [{"product": "Clc1ccc(/N=C2/CC=CS2)cc1.O=C=O", "reaction_energy": 4.5, "type": "loss of carbon dioxide"}, {"product": "Clc1ccc(Nc2cccs2)cc1.O=C=O", "reaction_energy": -2.8, "type": "loss of carbon dioxide"}, {"product": "ClC1=CC/C(=N/c2cccs2)C=C1.O=C=O", "reaction_energy": 22.9, "type": "loss of carbon dioxide"}, {"product": "O=C=O.S/C=C\\C=C=Nc1ccc(Cl)cc1", "reaction_energy": 34.4, "type": "loss of carbon dioxide"}]}

---

{"reactant": "N#CN(C(=O)O)[N+](=O)[O-]", "reactions_kcal_mol": [{"product": "N#C/N=[N+](\\[O-])O.O=C=O", "reaction_energy": -9.2, "type": "loss of carbon dioxide"}, {"product": "N#C/N=C(\\O)O[N+](=O)[O-]", "reaction_energy": 16.7, "type": "[1,3] shift of a group"}, {"product": "N#C/N=[N+](\\[O-])OC(=O)O", "reaction_energy": 5.8, "type": "[1,3] shift of a group"}, {"product": "N=C=N[N+](=O)[O-].O=C=O", "reaction_energy": -9.2, "type": "loss of carbon dioxide"}, {"product": "O=NON=C=NC(=O)O", "reaction_energy": 20.1, "type": "[2,3] sigmatropic shift"}, {"product": "N#CN=C=O.O=[N+]([O-])O", "reaction_energy": 17.0}, {"product": "N#CO/[N+]([O-])=N/C(=O)O", "reaction_energy": 17.2, "type": "[1,3] shift of a group"}]}